Loss of ammonia: 12 computed examples (gas phase, no zero-point energy; products apart; closed-shell steps only)

reaction energy in kJ/mol
C[C@@H](P)S[C@](C)(N)O>>CC(=O)SC(C)P.N  -9 ± 2
C[C@@H]1C[C@@H]1[C@@](N)(O)N=O>>C[C@@H]1C[C@@H]1C(=O)N=O.N  50 ± 9
C=COCCC(C)(N)O>>C=COCCC(C)=O.N  30 ± 3
CC[C@@H](C)N[C@](N)(O)NO>>CCC(C)NC(=O)NO.N  -36 ± 3
CC(C)=NNC(C)N>>C/C=N\N=C(C)C.N  45 ± 2
C=CC1=NNC(N)(OC)ON1>>C=CC1=NN=C(OC)ON1.N  62 ± 3
C=C1CCONC1N>>C=C1C=NOCC1.N  17 ± 2
CC[C@@]1(N)CC=C[C@H]1N>>CCC1(N)C=CC=C1.N  55 ± 3
NCCSCC(Cl)C=O>>C=CSCC(Cl)C=O.N  56 ± 3
CS[C@]1(CCN)C[C@@H](F)C1>>C=C[C@]1(SC)C[C@H](F)C1.N  57 ± 3
CC#C[C@@](C)(N)[C@H](C)C(C)=O>>C=C(C#CC)C(C)C(C)=O.N  59 ± 3
N[C@@H]1CCO[C@](Cl)(CS)[C@H]1F>>F[C@H]1C=CCO[C@]1(Cl)CS.N  80 ± 3